Calculated reactions (electronic energies, gas phase; relative to separate molecules; from a machine-learned potential)

reaction, barrier (kcal/mol)
CNO[C@@]12CN1O[C@@H]2N >> CNO/C(=C\N)CN=O  34.5 ± 0.7
CNO[C@@]12CN1O[C@@H]2N >> CNOC1=NC1.NC=O  40.1 ± 2.1
CNO[C@@]12CN1O[C@@H]2N >> C=N[C@]1(ONC)O[C@@H]1N  51.4 ± 0.7
CNO[C@@]12CN1O[C@@H]2N >> CNOC1(C=N)CN1O  67.0 ± 0.6
CNO[C@@]12CN1O[C@@H]2N >> C=N.N[C@H]1ON2C[C@@]12O  73.5 ± 0.6
C#N.CSc1ccccn1 >> CSC1=N[C@@H]2C=C[C@H]1C=N2  36.9 ± 0.7
C#N.CSc1ccccn1 >> CSC1=N[C@@H]2C=C[C@H]1N=C2  39.1 ± 0.7
C#N.CSc1ccccn1 >> CS[C@@]12C=C[C@@H](C=N1)N=C2  42.9 ± 0.8
C#N.CSc1ccccn1 >> CSC1=NC(C#N)C=CC1  48.6 ± 0.7
C#N.CSc1ccccn1 >> CSC1=NCC=CC1C#N  49.9 ± 0.7
C#N.CSc1ccccn1 >> CS[C@@H]1C=C[C@@H](C#N)C=N1  54.1 ± 0.7
C#N.CSc1ccccn1 >> CSC1=CC2C=CN1C=N2  55.1 ± 0.7
C#N.CSc1ccccn1 >> CSC1=CC(C#N)C=CN1  64.2 ± 0.7
CC[C@@H](O)[C@](C)(O)Br >> Br.CCC(O)C(C)=O  24.0 ± 0.6
CC[C@@H](O)[C@](C)(O)Br >> Br.C=C(O)C(O)CC  28.1 ± 0.6
CC[C@@H](O)[C@](C)(O)Br >> Br.CCC=O.C[C]O  76.4 ± 0.6
CC[C@@H](O)[C@](C)(O)Br >> C/C=C/C(C)(O)Br.O  79.0 ± 0.6
CC[C@@H](O)[C@](C)(O)Br >> C=C(Br)C(O)CC.O  83.2 ± 0.6
CBC.CCc1ccccn1 >> CCC1=NC(B(C)C)C=CC1  39.2 ± 0.8
CBC.CCc1ccccn1 >> CB[C@@H]1C(CC)=NC=C[C@@H]1C  44.2 ± 0.8
S=C1N[C@@H]2CN[C@H]1C2 >> SC1=N[C@@H]2CN[C@H]1C2  46.7 ± 0.6
S=C1N[C@@H]2CN[C@H]1C2 >> S[C@@]12N[C@H]3C[C@@H]1N2C3  54.1 ± 0.6
S=C1N[C@@H]2CN[C@H]1C2 >> [S-]C1=N[C@@H]2C[NH2+][C@H]1C2  63.5 ± 0.6
S=C1N[C@@H]2CN[C@H]1C2 >> SC1=C2CC(CN2)N1  80.0 ± 0.6
S=C1N[C@@H]2CN[C@H]1C2 >> CNC1CC=NC1=S  105.0 ± 0.6
S=C1N[C@@H]2CN[C@H]1C2 >> CC1CN=CC(=S)N1  106.0 ± 0.6
CC(C)/C=C/P.FC#CC#CN1NO1 >> CC(C)[C@@H]1C(N2NO2)=C=C=C(F)[C@H]1P  22.2 ± 1.0
CC(C)/C=C/P.FC#CC#CN1NO1 >> CC(C)[C@@H]1C(F)=C=C=C(N2NO2)[C@H]1P  25.2 ± 1.0
C=N/C(C(=S)S)=C(\C)N >> C=NC(C(C)=N)=C(S)S  14.1 ± 0.6
C=N/C(C(=S)S)=C(\C)N >> C/N=C(/C(C)=[NH2+])C(=S)[S-]  31.5 ± 0.6
C=N/C(C(=S)S)=C(\C)N >> C=NC(C(C)=[NH2+])C(=S)[S-]  36.5 ± 0.6
C=N/C(C(=S)S)=C(\C)N >> CC1(N)CN=C1C(=S)S  38.0 ± 0.7
C=N/C(C(=S)S)=C(\C)N >> C=C(N)/C(=N\C)C(=S)S  42.6 ± 0.6
C=C(Cl)C1=[C-][NH+]=CC1 >> C=C(Cl)C1[C]NC=C1  19.0 ± 0.6
C=C(Cl)C1=[C-][NH+]=CC1 >> C=C(Cl)C1=CCN[C]1  20.2 ± 0.6
C=C(Cl)C1=[C-][NH+]=CC1 >> C=C(Cl)C1=CN=CC1  41.0 ± 0.6
C=C(Cl)C1=[C-][NH+]=CC1 >> C/C(Cl)=C1/[C]NC=C1  53.0 ± 0.6
C=Cc1ccccn1.N >> NCCc1ccccn1  51.3 ± 0.6
C=Cc1ccccn1.N >> CC(N)c1ccccn1  53.7 ± 0.6
C=Cc1ccccn1.N >> C=CC1=CC(N)CC=N1  64.6 ± 0.6
C=Cc1ccccn1.N >> C=CC1(N)CC=CC=N1  67.7 ± 0.7
C=Cc1ccccn1.N >> NC/C=C1/CC=CC=N1  77.5 ± 0.6
C=C(O)OC(C)F >> C=CF.CC(=O)O  48.0 ± 0.5
C=C(O)OC(C)F >> C=C=O.CC(O)F  49.4 ± 0.5
C=C(O)OC(C)F >> CC(=O)OC(C)F  49.5 ± 0.5
C=C(O)OC(C)F >> C=COC(=C)O.F  61.1 ± 0.5
C=C(O)OC(C)F >> C=C(O)O.C=CF  73.9 ± 0.5
CC1(C)SCNC1=S >> CC1(C)SCN=C1S  38.1 ± 0.6
CC1(C)SCNC1=S >> C=S.CC1(C)SC1=N  60.0 ± 0.6
CC1(C)SCNC1=S >> C=C(C)C(=S)NCS  65.8 ± 0.6
CC1(C)SCNC1=S >> CC1(C)[SH+]CN=C1[S-]  67.7 ± 0.6
CC1(C)SCNC1=S >> CC1(C)SC=[NH+][C-]1S  73.8 ± 0.6
CC1(C)SCNC1=S >> CC(C)=C(S)NC=S  76.9 ± 2.1
CC1(C)SCNC1=S >> CC1CSCNC1=S  89.5 ± 0.6
C=Cc1ccccn1.O=[O+][O-] >> c1ccc(C2COOO2)nc1  2.8 ± 0.8
C=Cc1ccccn1.O=[O+][O-] >> C=CC1=N[C@@H]2OOO[C@@H]2C=C1  12.2 ± 0.8
C=Cc1ccccn1.O=[O+][O-] >> C=CC1=C[C@@H]2OOO[C@@H]2C=N1  12.5 ± 0.8
C=Cc1ccccn1.O=[O+][O-] >> C=C[C@@]12N=CC=C[C@@H]1OOO2  13.2 ± 0.8